Computed reactant, transition state and product (gas phase, electronic energies; machine-learned potential, ±3 kJ/mol)

C=C(C)/N=C(/SC)N(C)S → CS/C(N=C(C)C)=[N+](\C)[S-] ([1,6] hydrogen shift)

Start (Å)
C 2.671 0.836 0.639
C 1.342 0.715 0.714
C 0.599 0.748 2.019
N 0.556 0.696 -0.456
C -0.340 -0.179 -0.675
S -1.469 0.048 -2.020
C -0.983 1.692 -2.547
N -0.540 -1.373 0.035
C -1.828 -2.062 -0.039
S 0.813 -2.377 0.247
H 3.261 0.909 1.539
H 3.175 0.851 -0.315
H -0.090 1.593 2.032
H 0.003 -0.153 2.164
H 1.295 0.853 2.848
H 0.041 1.685 -2.903
H -1.668 1.960 -3.349
H -1.074 2.390 -1.720
H -1.879 -2.760 0.791
H -1.958 -2.613 -0.972
H -2.630 -1.333 0.059
H 1.112 -2.058 1.518

Saddle point (Å), 93 kJ/mol above the start
C 2.629 0.195 0.760
C 1.308 0.601 0.604
C 0.479 0.794 1.840
N 0.714 0.520 -0.592
C -0.373 -0.209 -0.720
S -1.660 0.302 -1.807
C -1.149 2.002 -2.093
N -0.506 -1.405 -0.137
C -1.746 -2.169 -0.223
S 0.889 -2.338 0.362
H 3.131 0.380 1.698
H 3.239 0.072 -0.125
H -0.404 1.392 1.628
H 0.161 -0.191 2.195
H 1.064 1.265 2.626
H -0.165 2.026 -2.547
H -1.891 2.419 -2.772
H -1.145 2.559 -1.162
H -1.754 -2.864 0.610
H -1.786 -2.732 -1.156
H -2.604 -1.504 -0.156
H 1.976 -1.045 0.775

Product (Å), -35 kJ/mol from the start
C 2.719 0.715 0.607
C 1.276 0.336 0.582
C 0.554 0.306 1.888
N 0.753 0.025 -0.545
C -0.525 -0.465 -0.636
S -1.684 0.453 -1.582
C -0.791 2.002 -1.796
N -0.854 -1.656 -0.200
C -2.189 -2.172 -0.524
S 0.207 -2.732 0.624
H 2.844 1.712 1.029
H 3.144 0.674 -0.391
H -0.521 0.421 1.759
H 0.727 -0.680 2.328
H 0.932 1.074 2.562
H 0.141 1.836 -2.326
H -1.454 2.627 -2.389
H -0.602 2.478 -0.838
H -2.345 -3.051 0.086
H -2.232 -2.437 -1.579
H -2.945 -1.418 -0.305
H 3.252 0.019 1.255

Changing bonds at start, saddle and product (Å; atoms numbered as listed): S10–H22 1.34, 1.74, 4.15; C1–H22 3.40, 1.40, 1.09